Computed reactions, easiest found (electronic energies, gas phase; products apart; closed-shell steps only; machine-learned potential)

CCN1SCC1O

| product | barrier (kJ/mol) | reaction energy (kJ/mol) |
|---|---|---|
| CCNSCC=O | 157 ± 2 | -27 ± 2 |
| C=S.CC/N=C\O | 238 ± 2 | 46 ± 2 |
| CCN(C=O)SC | 355 ± 2 | -93 ± 2 |

---

C=C(/C=C\ON)/C=C/C

| product | barrier (kJ/mol) | reaction energy (kJ/mol) |
|---|---|---|
| C/C=C/C(=C/C=O)CN | 124 ± 9 | -198 ± 3 |

---

CC/C(P)=C(/C)OC=O

| product | barrier (kJ/mol) | reaction energy (kJ/mol) |
|---|---|---|
| CC[C@H]1P[C@@]1(C)OC=O | 211 ± 9 | -8 ± 3 |
| CCC(P)(C=O)C(C)=O | 216 ± 3 | -13 ± 3 |
| C=C=C(P)CC.O=CO | 245 ± 3 | 110 ± 3 |

---

CNC1(C)CCC=C1[SiH3]

| product | barrier (kJ/mol) | reaction energy (kJ/mol) |
|---|---|---|
| CC1=C([SiH3])C=CC1.CN | 203 ± 3 | 66 ± 3 |
| C.CNC1=C([SiH3])C=CC1 | 289 ± 3 | 52 ± 3 |
| C=C1CCC=C1[SiH3].CN | 297 ± 3 | 72 ± 3 |
| CN1[C@@]2(C)CCC[C@@]12[SiH3] | 305 ± 3 | 50 ± 3 |
| C/N=C(\C)CC/C=C/[SiH3] | 320 ± 3 | 50 ± 3 |
| CN[C@]12CCC[C@@]1([SiH3])C2 | 354 ± 3 | 31 ± 3 |
| CC/C=C([SiH3])\C(C)=N\C | 407 ± 3 | 44 ± 3 |

---

CC1(N)NCSCO1

| product | barrier (kJ/mol) | reaction energy (kJ/mol) |
|---|---|---|
| C/C(N)=[NH+]/C[S-].C=O | 103 ± 2 | 130 ± 3 |
| C=NC(C)(N)OCS | 199 ± 2 | 68 ± 2 |
| C=N.C=S.CC(N)=O | 227 ± 2 | 135 ± 3 |
| CC1=NCSCO1.N | 251 ± 2 | 28 ± 2 |
| CC(=N)OCSCN | 270 ± 2 | 22 ± 2 |

---

C=N/C(=N\C)C(=O)OC

| product | barrier (kJ/mol) | reaction energy (kJ/mol) |
|---|---|---|
| C=N/C([NH+]=C)=C(/[O-])OC | 183 ± 3 | 51 ± 3 |
| C=NC(C(=O)[O-])=[N+](C)C | 248 ± 3 | 5 ± 3 |
| C=N/C([NH+]=C)=C(\[O-])OC | 265 ± 3 | 54 ± 3 |
| C#[N+]/C(NC)=C(\[O-])OC | 301 ± 3 | 120 ± 3 |
| C=NC(N=C)=C(O)OC | 377 ± 3 | 79 ± 3 |

---

N=C(O)OC/C(=C\F)CN

| product | barrier (kJ/mol) | reaction energy (kJ/mol) |
|---|---|---|
| NC/C(=C/F)COC(N)=O | 150 ± 3 | -74 ± 3 |
| N=C=O.NC/C(=C/F)CO | 208 ± 3 | 23 ± 3 |
| N/C=C1\CO[C@](N)(O)[C@@H]1F | 287 ± 3 | -47 ± 3 |
| N#COC/C(=C\F)CN.O | 310 ± 3 | 107 ± 3 |
| N#CO.NC/C(=C/F)CO | 313 ± 3 | 126 ± 3 |
| N[C@H]1/C(=C/F)CO[C@@]1(N)O | 368 ± 3 | -27 ± 3 |
| C=N.N=C(O)OC/C=C\F | 449 ± 3 | 110 ± 3 |

---

ClC1=NCCSC1

| product | barrier (kJ/mol) | reaction energy (kJ/mol) |
|---|---|---|
| C=NC(=C)Cl.C=S | 234 ± 2 | 194 ± 2 |
| ClCC1=NCCS1 | 256 ± 2 | -25 ± 2 |
| C1=CSCCN=1.Cl | 262 ± 2 | 198 ± 2 |
| C=C(Cl)NCC=S | 282 ± 2 | 93 ± 2 |
| C=C/N=C(/Cl)CS | 315 ± 2 | 71 ± 2 |
| C/C=N\C1(Cl)CS1 | 370 ± 2 | 79 ± 2 |